Easiest reactions found, calculated (electronic energies, gas phase; products apart; closed-shell steps only)

From CC/C(=C/C1(CC)CC1)SC
  C=S.CC/C=C/C1(CC)CC1   barrier 80.0 ± 2.1 kcal/mol, energy change 28.0 ± 0.8 kcal/mol

---

From C/C(Cl)=C(\CO)CF
  C=C(Cl)C(=C)CF.O   barrier 64.2 ± 0.6 kcal/mol, energy change 10.2 ± 0.6 kcal/mol

---

From C=C(NC)/C(C)=N/SC
  C=C([N-]SC)/C(C)=[NH+]/C   barrier 61.5 ± 0.7 kcal/mol, energy change 30.6 ± 0.6 kcal/mol
  C=C(NC)C(C)=N.C=S   barrier 62.2 ± 0.6 kcal/mol, energy change 21.1 ± 0.6 kcal/mol
  C/N=C(C)\C(C)=N\SC   barrier 66.1 ± 0.6 kcal/mol, energy change 2.4 ± 0.6 kcal/mol
  C.C=C(N=S)C(=C)NC   barrier 78.4 ± 0.7 kcal/mol, energy change 43.5 ± 2.1 kcal/mol

---

From CCC/C=C(/N)NO
  CCCC/C(N)=[NH+]\[O-]   barrier 30.7 ± 0.6 kcal/mol, energy change -1.8 ± 0.6 kcal/mol
  CC/C=C/C(=N)N.O   barrier 40.3 ± 2.1 kcal/mol, energy change -36.0 ± 0.6 kcal/mol
  CCCC(O)C(=N)N   barrier 44.3 ± 2.1 kcal/mol, energy change -47.1 ± 0.6 kcal/mol
  CCC[C@H]1N[C@@]1(N)O   barrier 47.9 ± 2.1 kcal/mol, energy change -27.4 ± 0.6 kcal/mol
  CCC/C=C(/[NH3+])[N-]O   barrier 52.4 ± 0.6 kcal/mol, energy change 40.5 ± 0.6 kcal/mol
  CCCCC(=N)NO   barrier 57.4 ± 0.6 kcal/mol, energy change -11.2 ± 0.6 kcal/mol
  C=C/C(N)=N/O.CC   barrier 60.9 ± 0.6 kcal/mol, energy change 0.8 ± 0.6 kcal/mol
  CCCC=C=NO.N   barrier 63.0 ± 0.6 kcal/mol, energy change 22.4 ± 0.6 kcal/mol